Calculated reactions, lowest barriers found (gas phase, electronic energies; relative to separate molecules; machine-learned potential)

Reactant: C=NC(N)PC.S=C1BSC1
Product: CPC(N)NCSC1=CSB1
Barrier: 1.10 ± 0.03 eV
Reaction energy: -0.34 ± 0.03 eV

Reactant: C=NC(N)PC.S=C1BSC1
Product: CPC(N)N(C)/[S+]=C1/[BH-]2SC21
Barrier: 1.45 ± 0.03 eV
Reaction energy: 0.00 ± 0.03 eV

Reactant: C=NC(N)PC.S=C1BSC1
Product: CPC(N)N1CSBC(=S)C1
Barrier: 2.06 ± 0.03 eV
Reaction energy: -1.48 ± 0.03 eV

Reactant: C=C1CC=C1[SiH3]
Product: C=C=C([SiH3])C=C
Barrier: 1.72 ± 0.02 eV
Reaction energy: 0.05 ± 0.02 eV

Reactant: C=C1CC=C1[SiH3]
Product: C=C1C[C@H]2[SiH2][C@@H]12
Barrier: 3.16 ± 0.09 eV
Reaction energy: 0.40 ± 0.02 eV

Reactant: C=C1CC=C1[SiH3]
Product: [SiH3][C@]12C=C[C@H]1C2
Barrier: 3.42 ± 0.09 eV
Reaction energy: 0.76 ± 0.02 eV

Reactant: C=C1CC=C1[SiH3]
Product: CC1=CC=C1[SiH3]
Barrier: 3.66 ± 0.02 eV
Reaction energy: 1.31 ± 0.02 eV

Reactant: C=C1CC=C1[SiH3]
Product: CC12CC1=C2[SiH3]
Barrier: 3.77 ± 0.02 eV
Reaction energy: 1.79 ± 0.02 eV